Loss of water, calculated (gas phase, no zero-point energy; products apart; closed-shell steps only)

barrier, reaction energy in eV
- CP(C)N1CC1CC(=O)O → CP(C)N1CC1C=C=O.O: 3.43 ± 0.03, +1.71 ± 0.03
- O=C1C(CP)=CN(O)CN1F → O.O=C1C(CP)=C=NCN1F: 3.42 ± 0.03, +0.90 ± 0.03
- OC1=CCCCC1 → C1=CCCCC=1.O: 3.97 ± 0.01, +2.53 ± 0.01
- O=C(O)CN1CC1 → O.O=C=CN1CC1: 3.48 ± 0.02, +1.81 ± 0.02
- C=CCC1CN1CCO → C=CCC1CN1C=C.O: 3.33 ± 0.03, +0.55 ± 0.03
- C=C(C)COC(C)(C)O → C=C(C)COC(=C)C.O: 2.83 ± 0.02, +0.76 ± 0.02
- CC(=S)CC(=C(C)C)C(O)O → CC(=S)CC(C=O)=C(C)C.O: 1.94 ± 0.03, +0.40 ± 0.03
- CC(O)N(O)C[SiH3] → CC(O)/N=C/[SiH3].O: 2.41 ± 0.02, -0.88 ± 0.02
- CC1=C(CO)NSC1C → C=C1NSC(C)C1=C.O: 3.11 ± 0.03, +0.58 ± 0.03
- N#CC1(O)COCC1=O → N#CC1=COCC1=O.O: 3.26 ± 0.03, -0.15 ± 0.03
- C[C@@H](CO)C(C)(C)[C@H]1CO1 → C=C(C)C(C)(C)C1CO1.O: 3.15 ± 0.02, +0.46 ± 0.02
- C=CC(O)(Cl)C(=O)NO → C=C=C(Cl)C(=O)NO.O: 3.81 ± 0.03, +1.23 ± 0.03
- CC(N)(O)/C(=C\O)CN → CC(=N)/C(=C\O)CN.O: 1.84 ± 0.03, +0.12 ± 0.03
- CCC/C(=C\C(C)O)COF → C/C=C/C(=C\CC)COF.O: 2.92 ± 0.03, +0.34 ± 0.03
- CC1=C(F)CC(O)N1 → Cc1[nH]ccc1F.O: 2.33 ± 0.02, -0.18 ± 0.03
- C=C=N[C@@](C)(S)[C@@](C)(O)NC → C=C=N[C@@]1(C)S[C@@]1(C)NC.O: 1.22 ± 0.03, +0.43 ± 0.03
- CO[C@@H](C)C#CN[C@@H](C)O → C/C=N/C#CC(C)OC.O: 2.46 ± 0.03, +0.52 ± 0.03
- CCO[C@@H](CC)[C@H](C)O → C=CC(CC)OCC.O: 3.19 ± 0.02, +0.65 ± 0.02
- C[Si](C)(C)C1CN1CC(=O)O → C[Si](C)(C)C1CN1C=C=O.O: 3.49 ± 0.03, +1.83 ± 0.03